Calculated reactions and barriers (electronic energies, gas phase)

COC1=C[CH:1](C)[PH:2]1>>COC(/C=[CH:1]/C)=[PH:2]
broken C1-P2
barrier 24.5 ± 0.5 kcal/mol; ΔE = -3.8 ± 0.5 kcal/mol

CO[C:1]1=[CH:2]C(C)[PH:3]1>>CO[C@@H:1]1[C@H:2]2[C@@H](C)[P:3]12
broken P3-H4; formed C1-H4, C2-P3
barrier 58.9 ± 2.1 kcal/mol; ΔE = 7.7 ± 0.5 kcal/mol

CO[C:1]1=[CH:2]C(C)[PH:3]1>>CO[C@H:1]1[C@@H:2]2[C@@H](C)[P:3]12
broken P3-H4; formed C1-H4, C2-P3
barrier 60.0 ± 2.1 kcal/mol; ΔE = 5.9 ± 0.5 kcal/mol

COC1=[CH:1]C(C)[PH:2]1>>COC1=[P:2]C(C)[CH2:1]1
broken P2-H3; formed C1-H3
barrier 60.7 ± 0.5 kcal/mol; ΔE = -7.6 ± 0.5 kcal/mol